Calculated relative energies of isomers, eV (gas phase, electronic energies; best shapes found; from a machine-learned potential)

C=C1CC(CSN=O)=C1C < C=C=C(C)C(=C)CSN=O < C#C/C(C)=C(\C)CSN=O < C#CC1(C)ONSCC1=C ≈ C#CC1(C)C(=C)CSN1O < C#C[C@](C)(N=O)[C@]1(C)CS1
0.00, 0.24 ± 0.03, 0.29 ± 0.03, 0.45 ± 0.03, 0.45 ± 0.03, 0.63 ± 0.03

O=CSCSC(=O)O < O=C1OC(O)SCS1 < O=C(O)SCOC=S < O=CSCOC(O)=S
0.00, 0.44 ± 0.02, 0.48 ± 0.02, 0.71 ± 0.02

C[C@H]1C=CN=C(O)[C@H]1C < C[C@H]1C=CC=N[C@]1(C)O < CC1=NC=C[C@@H](O)[C@@H]1C < CN1C=CC=CC1(C)O < C\C=C/C=C\N=C(/C)O < CC(=O)C(C)/C=C\C=N < C[C@H]1CC=CN2C[C@@]12O
0.00, 0.38 ± 0.03, 0.48 ± 0.03, 0.51 ± 0.03, 0.68 ± 0.03, 0.76 ± 0.03, 1.27 ± 0.03

C=C=C(N=N)N=C=O < C=C1N2C(=O)C12N=N < C=C1N=C([O-])C1=[N+]=N
0.00, 1.94 ± 0.02, 2.24 ± 0.09

C/P=C1/C=C(S)C(=O)O1 < C/P=C1\C=C(S)C(=O)O1 < C=PC(=O)/C=C(\S)C=O < CP1C2=C(S)C(=O)OC21 < CP1C(=O)[C@H]1[C@H]1SC1=O < CP1C(=O)C1C(S)=C=O
0.00, 0.09 ± 0.03, 1.35 ± 0.03, 1.50 ± 0.03, 1.82 ± 0.03, 1.85 ± 0.03

CC[Si](C)(NC)C(C)=O < C=C(O)[Si](C)(CC)NC < CC[Si@]1(C)N(C)[C@@]1(C)O
0.00, 0.23 ± 0.03, 1.30 ± 0.03

C=C1O/C(=C/C)CNC1=O < C=CC(=C)OC(=C)C(N)=O < C=C1OC(=C)C(C)OC1=N < C=C(C#N)OC(=C)C(C)O < C=CC(=C)OC(=C)C(=N)O < C#CC(=N)OC(C)C(C)=O < C#CC(C)OC(=N)C(C)=O
0.00, 0.43 ± 0.03, 0.63 ± 0.03, 0.98 ± 0.03, 1.06 ± 0.03, 1.21 ± 0.03, 1.22 ± 0.03

C=NC(=C\C)/C(C)=C/[SiH3] < C=C/C(N=C)=C(\C)C[SiH3] < C=CC(=N\C)/C(C)=C/[SiH3] < C=NC1(/C(C)=C/[SiH3])CC1 < C=C/C(NC)=C(\C)C=[SiH2]
0.00, 0.05 ± 0.03, 0.06 ± 0.03, 0.54 ± 0.03, 0.95 ± 0.03

C=CCC(F)OC(C)=O < C=C1C[C@H](F)O[C@H](C)O1 < C[C@@]12C[C@@H](O[C@@H](F)C1)O2 < C=COC(F)CC(C)=O < C=COC(=C)CC(O)F ≈ C=COC(F)CC(=C)O < C=C(/C=C/F)OC(C)O < C#CC[C@H](F)O[C@H](C)O < C=C=C[C@H](F)O[C@H](C)O
0.00, 0.47 ± 0.03, 0.60 ± 0.03, 0.65 ± 0.03, 1.11 ± 0.03, 1.11 ± 0.03, 1.12 ± 0.03, 1.53 ± 0.03, 1.54 ± 0.03

CC(O)SN(S)C=N < CC(S)ON/C=N/S < CC1ONCN(S)S1 < C=NOC(C)SNS < CC1SN(S)C[NH+]1[O-]
0.00, 1.52 ± 0.03, 1.65 ± 0.03, 1.79 ± 0.03, 2.39 ± 0.03